Calculated reaction path (electronic energies, gas phase; ±0.6 kcal/mol)

CC#CN(CC=O)OC → C=O.CC=C=NCC=O (loss of formaldehyde)

18
reactant, positions in Å
C -3.39 0.39 0.28
C -1.93 0.45 0.26
C -0.72 0.52 0.26
N 0.63 0.66 0.28
C 1.29 0.61 -1.01
C 2.74 1.00 -0.83
O 3.61 0.62 -1.57
O 1.26 -0.24 1.19
C 0.97 -1.61 0.93
H -3.81 1.39 0.20
H -3.77 -0.22 -0.53
H -3.73 -0.03 1.22
H 0.81 1.35 -1.65
H 1.23 -0.36 -1.51
H 2.95 1.68 0.01
H 1.37 -1.93 -0.04
H 1.47 -2.15 1.72
H -0.10 -1.79 0.96

18
transition state, 23 kcal/mol above the reactant
C -3.00 -0.46 0.44
C -1.63 0.01 0.24
C -0.67 0.77 0.04
N 0.56 1.13 0.10
C 1.31 1.25 -1.14
C 2.79 1.29 -0.83
O 3.63 1.11 -1.68
O 1.44 -0.49 0.70
C 0.60 -1.48 0.98
H -3.68 0.39 0.36
H -3.29 -1.21 -0.30
H -3.12 -0.89 1.44
H 1.04 2.20 -1.61
H 1.10 0.44 -1.85
H 3.05 1.52 0.21
H 0.70 -2.35 0.32
H 0.55 -1.74 2.04
H -0.50 -1.12 0.73

18
product, -39 kcal/mol relative to the reactant
C -3.12 -0.06 -0.03
C -1.73 -0.27 0.49
C -0.75 0.59 0.32
N 0.12 1.44 0.22
C 1.05 1.43 -0.91
C 2.47 1.54 -0.42
O 3.41 1.60 -1.18
O 1.86 -1.20 0.41
C 1.74 -2.30 0.89
H -3.20 0.90 -0.54
H -3.40 -0.85 -0.73
H -3.85 -0.08 0.78
H 0.84 2.31 -1.53
H 0.95 0.54 -1.53
H 2.60 1.56 0.67
H 1.23 -3.11 0.35
H 2.13 -2.53 1.89
H -1.49 -1.17 1.04

Changing bonds at start, saddle and product (Å; atoms numbered as listed): N4-O8 1.43, 1.94, 3.16; C9-H18 1.09, 1.18, 3.43; C2-H18 2.97, 1.67, 1.08